Calculated reactions (electronic energies, gas phase; closed-shell steps only; machine-learned potential, ±0.6 kcal/mol)

reaction, barrier (kcal/mol)
CN(N)C1CCCC1 >> C=NC1CCCC1.N  72.5
CN(N)C1CCCC1 >> CN=C1CCCC1.N  78.2